[1,3] hydrogen shift, calculated barrier (gas phase, electronic energies; closed-shell steps only; from a machine-learned potential, ±0.6 kcal/mol)

barrier in kcal/mol
CC=C=C(C)C(=O)NC=S → CC=C=C(C)C(=O)/N=C/S: 42
C=C1O[C@@H](C)N[Si@@H]1C=O → C=C1OC(C)N/[Si]1=C/O: 57
CC(=O)[S+]=C=NCBr → C=C(O)[S+]=C=NCBr: 80
FC1(S)CBN=N1 → FC1([S-])CBN=[NH+]1: 25
CCC1=NCC(SC)C1=S → CCC1=NCC(SC)=C1S: 63
C[Si]1(CN)BC=NO1 → C[Si]1(C=[NH2+])[BH2-]C=NO1: 20